Easiest reactions found, calculated (electronic energies, gas phase; relative to separate molecules; machine-learned potential, ±0.8 kcal/mol)

**C=CC(Br)=C=O.CC1(F)C=C1N**

| product | barrier (kcal/mol) | reaction energy (kcal/mol) |
|---|---|---|
| C[C@@H](C(Br)=C=O)[C@H]1C(=N)[C@@]1(C)F | 36.0 | -25.3 |
| C=C[C@@H](Br)C(=O)NC1=C[C@]1(C)F | 40.5 | -38.0 |